Substitution at carbon: 6 computed examples (electronic energies, gas phase; relative to the pair in contact; products in contact; closed-shell steps only; ±0.8 kcal/mol)

barrier, reaction energy in kcal/mol
- COC1=CC1.[CH2-]C#N → CCC#N.[O-]C1=CC1: 14, -43
- C=[O+]C.OC1=CC1 → C=O.C[OH+]C1=CC1: 52, -3
- C=C[O-].FC(F)(F)OC1=CC1 → O=CCC1=CC1.[O-]C(F)(F)F: 13, -50
- Clc1ccc(C2=CC2)cc1.[Br-] → Brc1ccc(C2=CC2)cc1.[Cl-]: 38, +7
- C1=C(Cc2ccccc2)C1.[Br-] → BrCc1ccccc1.[C-]1=CC1: 74, +70
- N#Cc1ccc(C2=CC2)cc1.[Cl-] → N#Cc1ccc(Cl)cc1.[C-]1=CC1: 82, +72